Calculated reactions, lowest barriers found (gas phase, no zero-point energy; relative to the pair in contact; products in contact; closed-shell steps only; from a machine-learned potential, ±0.03 eV)

reaction, reaction energy, barrier (eV)
C[C+](C)C.O=C(F)CF>>C.CC(C)=[O+]/C(F)=C\F  1.41  3.47
C[C+](C)C.N#CCCC(=O)F>>CC(C)C/[O+]=C(\F)CCC#N  0.08  0.85